Loss of ethylene, calculated (gas phase, no zero-point energy; products apart; closed-shell steps only; machine-learned potential, ±0.02 eV)

reaction energy in eV
CCO[C@@H]1CN[C@@H]1N>>C=C.N[C@H]1NC[C@H]1O  0.76
FCCCF>>C=C.FCF  0.96
CCC/C=C(\C)CO>>C=C.C=CC(C)CO  1.18
C/C=C/C([SiH3])CC>>C=C.CC/C=C/[SiH3]  1.10
C/C=C/C(=N\C)OCC>>C/C=C/C(O)=N\C.C=C  0.74
CCN[N+](=O)[O-]>>C=C.N=[N+]([O-])O  1.41